Addition: 23 computed examples (gas phase, no zero-point energy; relative to separate molecules; closed-shell steps only)

(reaction energy, barrier; eV)
C=C(CF)SN.CC1C=C(S)C1 | C[C@H]1C=C(S)[C@@H]1[C@@](C)(CF)SN | -1.22 ± 0.04 | 1.37 ± 0.04
CCC(Cl)C=O.F/C=C1/OP1 | CCC(Cl)COP1O/C1=C/F | -1.64 ± 0.03 | 0.95 ± 0.03
O=CNC(Cl)Cl.c1cc[nH]c1 | O=CN(C(Cl)Cl)C1C=CNC1 | 0.15 ± 0.03 | 1.89 ± 0.03
CCC(O)NP.N/C=C\OO | CC[C@H](O)NP[C@H](N)COO | -0.92 ± 0.03 | 1.71 ± 0.03
NC/C=C/CF.O=C1OCNO1 | N/C=C\[C@H](CF)O[C@H]1OCNO1 | 0.11 ± 0.04 | 2.12 ± 0.04
N/N=C/NO.NCS/C=C/O | NCSC(CO)N(N)/C=N\O | -0.80 ± 0.03 | 1.42 ± 0.03
CC1=NC1N=O.O=C(S)CCS | C[C@]1(O[C@H](S)CCS)N=C1N=O | 0.61 ± 0.09 | 2.20 ± 0.04
N[C@H]1C[C@H]2CN21.O=C(F)CF | O[C@](F)(CF)N[C@H]1C[C@H]2CN21 | -0.40 ± 0.03 | 1.35 ± 0.03
C=C=CC1SS1.NSC(O)=S | C=CC(SC(=O)SN)C1SS1 | -1.58 ± 0.03 | 1.13 ± 0.03
N#CC#CNS.O=C(O)OCO | N=C(C#CNS)OC(=O)OCO | 0.09 ± 0.04 | 1.20 ± 0.04
Cc1cnoc1O.FC1=CN=[PH]=C1F | Cc1cnoc1OC1NPC(F)=C1F | -0.40 ± 0.04 | 1.11 ± 0.04
CSCC(=O)S.O=C=C=CN1NO1 | CS/C=C(\S)OC(=O)/C=C\N1NO1 | -1.17 ± 0.04 | 1.45 ± 0.04
C/C(=C/N)N=O.C1[SiH2]S1 | C/C(CN)=N\O[SiH]1CS1 | -2.41 ± 0.03 | 0.64 ± 0.03
NC/C=C/CF.O=C1OCNO1 | OC1(NC/C=C/CF)OCNO1 | -0.15 ± 0.04 | 1.52 ± 0.04
Cc1cnoc1O.FC1=CN=[PH]=C1F | C[C@]1([C@]2(F)PN=C[C@H]2F)C=NOC1=O | -1.04 ± 0.04 | 1.42 ± 0.04
CC(Cl)CBr.COP1=[O+]OC(=O)C=1[S-] | COP1OOC(O)=C1S[C@H](Br)[C@@H](C)Cl | -0.66 ± 0.04 | 1.96 ± 0.04
N#C/C=N\C=O.Nc1[nH]ncc1O | N#CCN(C=O)C1(N)NN=CC1=O | -0.94 ± 0.04 | 0.91 ± 0.04
C#CC(=O)F.C/N=C(\C)NS | C#CC(O)(F)N(C)C(=C)NS | 0.16 ± 0.03 | 1.56 ± 0.03
O/C=C\P.S=CC#CSS | O=CC(P)SCC#CSS | -1.08 ± 0.03 | 0.76 ± 0.03
C#C/N=C\SC.N=NCC1CC1 | C=C(/N=C\SC)N/N=C/C1CC1 | -2.04 ± 0.04 | 1.37 ± 0.04
C#CC(=O)F.C/N=C(\C)NS | C=NC(C)(/C=C/C(=O)F)NS | -1.54 ± 0.03 | 1.40 ± 0.03
C=C1CC1(C)F.SSC1=NNC1 | C[C@]1(F)C[C@@H]1C[C@@]1(SS)CN=N1 | -1.69 ± 0.04 | 1.16 ± 0.04
C1CNCN=N1.C=CC(=N)CF | CC(C(=N)CF)N1CNCC=N1 | -1.25 ± 0.04 | 1.48 ± 0.04